[1,2] shift of a group, calculated reaction energy and barrier (electronic energies, gas phase; closed-shell steps only; from a machine-learned potential)

reaction energy, barrier in kcal/mol
C=NC(=O)SOOC | C=NC(=O)S(=O)OC | -48 ± 1 | 12 ± 2
O=C1N2SC2C1(Cl)Cl | [O-]C1=S2#[N+]C2C1(Cl)Cl | 25 ± 1 | 28 ± 1
S=C1CC2=CSC1(Cl)N2 | S=C1C[C@@H]2[C]N[C@@]1(Cl)S2 | -11 ± 1 | 32 ± 1
C=[N+]=C=C(C)[O-] | C=NC(C)=C=O | -15 ± 1 | 38 ± 1
CCCOC#CN=O | CCCC(=O)C#[N+][O-] | -55 ± 1 | 55 ± 2
O=CN1CCC1P | O=CN1C=[PH2]CC1 | 23 ± 1 | 60 ± 2
CC(O)P(C)C=O | CC=P(C)(O)C=O | 7 ± 1 | 61 ± 1
CNC1CCSNC1 | CNC1CC[NH+]([S-])C1 | 16 ± 1 | 61 ± 2
CNCC(C)(NC)POC | CNCC(C)(NC)[PH](C)=O | -31 ± 1 | 64 ± 2
[N-]=[N+]=NC(=O)C[N+](=O)[O-] | [N-]=[N+]=NC(=O)CON=O | -1 ± 1 | 69 ± 1